Isomers by computed energy, kcal/mol (gas phase, electronic energies; best shapes found; machine-learned potential)

| isomer | energy |
|---|---|
| CC1(C)CNCC1Cl | 0.0 |
| C=C(C)C(Cl)CNC | 16.8 ± 0.6 |
| CN1CC(Cl)C1(C)C | 19.7 ± 0.6 |

| isomer | energy |
|---|---|
| N#CCCBr | 0.0 |
| BrC1=NCC1 | 26.9 ± 0.3 |
| BrCC1=NC1 | 41.8 ± 0.3 |
| Br[C@H]1[C@H]2CN12 | 51.3 ± 0.3 |

| isomer | energy |
|---|---|
| C=C1CC[SiH2]C1=C(O)O | 0.0 |
| C=C=C([SiH2]CC)C(=O)O | 5.8 ± 0.7 |
| C=C/C(=[SiH]/CC)C(=O)O | 11.8 ± 0.7 |
| C#CC([SiH2]CC)=C(O)O | 25.8 ± 0.7 |
| C=C1C(=C(O)O)[SiH]1CC | 36.6 ± 0.7 |

| isomer | energy |
|---|---|
| C/C(=N/c1ccn[nH]1)C(=O)Cl | 0.0 |
| CC1=Nc2[nH]ncc2OC1Cl | 5.2 ± 0.8 |
| CC1=C(Cl)OC2C=NNC2=N1 | 25.1 ± 0.8 |
| CC1=C(Cl)OC2C=NN=C2N1 | 31.3 ± 0.8 |
| CC1=NC2=COC1(Cl)C=NN2 | 71.4 ± 0.8 |